Calculated reactions, lowest barriers found (gas phase, no zero-point energy; products apart; closed-shell steps only; ±0.03 eV)

reactant: CCN(CCN)C(C)O
product: C.CCN(C=O)CCN
reaction energy: -0.31 eV
barrier: 3.14 eV

reactant: CCN(CCN)C(C)O
product: C=N.CCN(C)C(C)O
reaction energy: +1.01 eV
barrier: 4.46 eV